Calculated relative energies of isomers, eV (electronic energies, gas phase; best shapes found; from a machine-learned potential)

CCC(C)C1=NSSC1 < CC/C(C)=C1/CSSN1 < C=C(CC)/C(CS)=N/S < C/C=C(C)/C(CS)=N\S < CC/C(C)=C(/CS)N=S
0.00, 0.45 ± 0.09, 0.98 ± 0.09, 1.03 ± 0.09, 1.53 ± 0.09

CC(=O)O/C(=C\O)NN < CC1(O)NN/C(=C/O)O1 < C=C(O)O/C(CO)=N\N < C[C@]1(O)O[C@@]1(C=O)NN < C=C(O)O/C(=C\O)NN
0.00, 0.08 ± 0.03, 0.58 ± 0.03, 0.60 ± 0.03, 1.19 ± 0.03